Easiest reactions found, calculated (electronic energies, gas phase; products apart; closed-shell steps only)

CCC(BO)(C=C=N)CN
→ CCC1(CN)BOC(=N)C1: Ea = 199 ± 3 kJ/mol, ΔE -85 ± 3 kJ/mol
→ CCC1(CN)BOC(N)=C1: Ea = 206 ± 3 kJ/mol, ΔE -59 ± 3 kJ/mol
→ CCC(BO)(CN)CC#N: Ea = 292 ± 3 kJ/mol, ΔE -96 ± 3 kJ/mol
→ C=N.CCC(BO)C=C=N: Ea = 295 ± 9 kJ/mol, ΔE +115 ± 3 kJ/mol
→ CCC1(CN)C=CNB1O: Ea = 383 ± 3 kJ/mol, ΔE -202 ± 3 kJ/mol


C=C(CO)[C@@H](CN)C[Si@@H](C)O
→ C=C[C@@H](CN)C[Si@@H](C)O.C=O: Ea = 407 ± 3 kJ/mol, ΔE +104 ± 3 kJ/mol
→ C[Si@@H](O)C[C@@H]1CNC[C@@H]1CO: Ea = 446 ± 3 kJ/mol, ΔE -27 ± 3 kJ/mol
→ NC[C@H]1C[Si@H](O)CC[C@@H]1CO: Ea = 456 ± 3 kJ/mol, ΔE -39 ± 3 kJ/mol